Isomers by computed energy, kcal/mol (gas phase, no zero-point energy; best shapes found; from a machine-learned potential, ±0.6 kcal/mol)

| isomer | energy |
|---|---|
| CCC(F)(Br)CN | 0.0 |
| C[C@H](Br)[C@H](F)CN | 0.7 |
| CC(Br)[C-](F)C[NH3+] | 68.3 |

---

| isomer | energy |
|---|---|
| C=C1POC1(C)N | 0.0 |
| C=C(P[O-])C(C)=[NH2+] | 15.7 |
| CC(N)=C=COP | 24.3 |
| C#CC(C)(N)OP | 25.0 |
| CC12[NH2+][C-]1CPO2 | 43.9 |

---

| isomer | energy |
|---|---|
| C[C@H]1COCC[C@@]1(C)Cl | 0.0 |
| CC1(Cl)CCOC1(C)C | 1.1 |
| C=C(C)C(C)(Cl)CCO | 15.4 |

---

| isomer | energy |
|---|---|
| CC1(C2=[O+]CC=C2)CCOC1 | 0.0 |
| COCC/C(C)=C1\C=CC=[O+]1 | 7.8 |
| C=C(CC[OH+]C)c1ccco1 | 18.4 |
| C/[O+]=C/C/C(C)=C1\CC=CO1 | 33.2 |
| C[o+]1cccc1C1(C)CCO1 | 50.4 |
| C=C=CC1=[O+]C1(C)CCOC | 65.1 |

---

| isomer | energy |
|---|---|
| N=C1CC(N)(C=O)CCS1 | 0.0 |
| N#C[C@H]1[C@H](O)[C@@]1(N)CCS | 20.2 |
| N=C=C[C@]1(N)CCS[C@H]1O | 20.6 |
| N=C=CC(N)(C=O)CCS | 33.0 |
| N[C][C@H]1SCC[C@]1(N)C=O | 36.0 |
| N=C=[C-]C([NH3+])(C=O)CCS | 70.5 |

---

| isomer | energy |
|---|---|
| CC1=CBCC(C)C1 | 0.0 |
| C[C@H]1BC[C@H](C)C=C1 | 10.7 |
| C[C@H]1[C@H]2BC[C@H](C)[C@@H]12 | 17.1 |

---

| isomer | energy |
|---|---|
| C/C(N)=N/C(C)(C)N | 0.0 |
| CC(=N)NC(C)(C)N | 0.6 |
| C/C(N)=N\C(C)(C)N | 4.7 |
| C=C(N)NC(C)(C)N | 13.0 |
| CC(=N)[N-]C(C)(C)[NH3+] | 40.9 |

---

| isomer | energy |
|---|---|
| N#CCCN1CCCS1 | 0.0 |
| N=C=CCN1CCCS1 | 25.2 |
| N=C=CCNCCC=S | 31.4 |

---

| isomer | energy |
|---|---|
| COC(=N)C(F)CC(C)=O | 0.0 |
| C=C(C)O/C(=N/CF)OC | 23.5 |
| C=C(C)O[C@]1(OC)N[C@H]1F | 44.1 |

---

| isomer | energy |
|---|---|
| CC1(O)BNSC1=N | 0.0 |
| BNSC(=N)C(C)=O | 10.1 |
| BN1SC(=N)C1(C)O | 18.5 |
| BNSC(=N)C(=C)O | 18.7 |
| [BH2-]=NSC(=[NH2+])C(=C)O | 35.5 |